Lowest calculated barriers found (gas phase, no zero-point energy; reactants and products apart; closed-shell steps only)

{
 "reactant": "C=C(N)C#CCCN",
 "reactions_ev": [
  {
   "product": "C=C=CC(=C)N.C=N",
   "barrier": 2.26,
   "reaction_energy": 0.95,
   "error": 0.02
  },
  {
   "product": "C=CC#CC(=C)N.N",
   "barrier": 2.71,
   "reaction_energy": 0.6,
   "error": 0.02,
   "type": "loss of ammonia"
  },
  {
   "product": "CC(=N)C#CCCN",
   "barrier": 2.75,
   "reaction_energy": -0.17,
   "error": 0.02,
   "type": "[1,3] hydrogen shift"
  },
  {
   "product": "C=C([NH3+])[C-]=C=CCN",
   "barrier": 2.98,
   "reaction_energy": 2.35,
   "error": 0.03,
   "type": "[1,5] hydrogen shift"
  },
  {
   "product": "C=C(N)/C=C1\\CCN1",
   "barrier": 3.24,
   "reaction_energy": -0.35,
   "error": 0.02
  },
  {
   "product": "C=C(N)C1=CCCN1",
   "barrier": 3.34,
   "reaction_energy": -1.21,
   "error": 0.09
  },
  {
   "product": "NC1=C=[C-]CC[NH2+]C1",
   "barrier": 3.4,
   "reaction_energy": 2.93,
   "error": 0.02,
   "type": "ring closure (ring of 7)"
  }
 ]
}

{
 "reactant": "C=C/N=C(/N)C(C)N=O",
 "reactions_ev": [
  {
   "product": "CC1C(=[NH2+])N=CCN1[O-]",
   "barrier": 0.87,
   "reaction_energy": 0.37,
   "error": 0.09,
   "type": "ring closure (ring of 6)"
  },
  {
   "product": "C/C=N\\C(N)=C(/C)N=O",
   "barrier": 1.75,
   "reaction_energy": -0.38,
   "error": 0.03,
   "type": "[1,5] hydrogen shift"
  },
  {
   "product": "C[C@@H]1N2OCC=N[C@@]12N",
   "barrier": 1.89,
   "reaction_energy": 0.33,
   "error": 0.09
  },
  {
   "product": "C=CNC(=N)C(C)N=O",
   "barrier": 1.91,
   "reaction_energy": -0.05,
   "error": 0.03,
   "type": "[1,3] hydrogen shift"
  }
 ]
}

{
 "reactant": "CC1=CN(C)C(CO)C1=O",
 "reactions_ev": [
  {
   "product": "C=O.Cc1cn(C)cc1O",
   "barrier": 1.35,
   "reaction_energy": 1.1,
   "error": 0.03,
   "type": "loss of formaldehyde"
  },
  {
   "product": "C[C@@H]1C(=O)[C@H]2CO[C@@H]1N2C",
   "barrier": 2.15,
   "reaction_energy": 0.38,
   "error": 0.03
  },
  {
   "product": "Cc1cn(C)c(CO)c1O",
   "barrier": 2.45,
   "reaction_energy": 0.12,
   "error": 0.03
  },
  {
   "product": "C=O.CC1=CN(C)CC1=O",
   "barrier": 3.6,
   "reaction_energy": 1.04,
   "error": 0.03,
   "type": "loss of formaldehyde"
  }
 ]
}

{
 "reactant": "C=C(C=S)SC.FN1N2NN12",
 "reactions_ev": [
  {
   "product": "CS/C(=C/S)CF.N#N.N#N",
   "barrier": 0.67,
   "reaction_energy": -9.57,
   "error": 0.1,
   "type": "loss of nitrogen"
  },
  {
   "product": "CSC1=CSN2NN2N(F)C1",
   "barrier": 1.19,
   "reaction_energy": -1.4,
   "error": 0.09
  },
  {
   "product": "C=C(CSN1N2N(F)N12)SC",
   "barrier": 2.19,
   "reaction_energy": -0.3,
   "error": 0.04,
   "type": "addition"
  }
 ]
}

{
 "reactant": "NC(=O)C=O.NC(F)=C=C=O",
 "reactions_ev": [
  {
   "product": "N=C(F)C(=C=O)C(O)C(N)=O",
   "barrier": -0.21,
   "reaction_energy": -1.5,
   "error": 0.03,
   "type": "addition"
  },
  {
   "product": "N=C(F)C(=C=O)C(N)(O)C=O",
   "barrier": 0.43,
   "reaction_energy": -0.54,
   "error": 0.03,
   "type": "addition"
  },
  {
   "product": "N=C(F)C(=C=O)C(O)C(=N)O",
   "barrier": 1.12,
   "reaction_energy": -0.59,
   "error": 0.03
  }
 ]
}

{
 "reactant": "CC1[BH-](C=O)C1C#[O+]",
 "reactions_ev": [
  {
   "product": "CC1[BH-](C#[O+])C1C=O",
   "barrier": 0.78,
   "reaction_energy": -0.8,
   "error": 0.03,
   "type": "[1,4] hydrogen shift"
  },
  {
   "product": "C[C@@H]1B(C=O)[C@H]1C=O",
   "barrier": 1.23,
   "reaction_energy": 0.64,
   "error": 0.02,
   "type": "[1,3] hydrogen shift"
  },
  {
   "product": "CC1CC(=O)B1C=O",
   "barrier": 3.1,
   "reaction_energy": 0.59,
   "error": 0.03
  }
 ]
}

{
 "reactant": "C=C/C=C/C[SiH3]",
 "reactions_ev": [
  {
   "product": "[SiH3]CC1C=CC1",
   "barrier": 1.94,
   "reaction_energy": 0.57,
   "error": 0.02,
   "type": "ring closure (ring of 4)"
  },
  {
   "product": "C/C=C\\C1C[SiH2]1",
   "barrier": 2.15,
   "reaction_energy": 0.54,
   "error": 0.02
  },
  {
   "product": "C=CCC1C[SiH2]1",
   "barrier": 2.62,
   "reaction_energy": 0.66,
   "error": 0.02
  },
  {
   "product": "C/C=C\\C=C\\[SiH3]",
   "barrier": 3.18,
   "reaction_energy": -0.04,
   "error": 0.02,
   "type": "[1,5] hydrogen shift"
  },
  {
   "product": "C/C=C/C=C/[SiH3]",
   "barrier": 3.69,
   "reaction_energy": -0.09,
   "error": 0.02,
   "type": "[1,5] hydrogen shift"
  }
 ]
}

{
 "reactant": "CP[C@@]1(N)NCS[C@@H]1Cl",
 "reactions_ev": [
  {
   "product": "C=N[C@](N)(PC)[C@H](S)Cl",
   "barrier": 1.93,
   "reaction_energy": 0.61,
   "error": 0.03
  },
  {
   "product": "C/P=C(\\N)C(Cl)SCN",
   "barrier": 2.12,
   "reaction_energy": 0.35,
   "error": 0.03
  },
  {
   "product": "CPC1=NCSC1Cl.N",
   "barrier": 2.13,
   "reaction_energy": 0.24,
   "error": 0.03,
   "type": "loss of ammonia"
  },
  {
   "product": "CPC(=N)C(Cl)SCN",
   "barrier": 2.41,
   "reaction_energy": 0.46,
   "error": 0.03
  }
 ]
}

{
 "reactant": "C#C[C@@H](C)[C@H]1/C(=C/Cl)[C@H]1C",
 "reactions_ev": [
  {
   "product": "C=C1C(Cl)=C2[C@H]([C@@H]1C)[C@@H]2C",
   "barrier": 4.04,
   "reaction_energy": -0.45,
   "error": 0.09
  }
 ]
}

{
 "reactant": "C/N=C/C(N)C=C=N",
 "reactions_ev": [
  {
   "product": "C[N+]1=CC(N)C=C1[NH-]",
   "barrier": 0.72,
   "reaction_energy": 0.29,
   "error": 0.02,
   "type": "ring closure (ring of 5)"
  },
  {
   "product": "C/N=C/C=C\\C#N.N",
   "barrier": 1.49,
   "reaction_energy": -0.56,
   "error": 0.02,
   "type": "loss of ammonia"
  },
  {
   "product": "C/N=C/C(N)CC#N",
   "barrier": 2.85,
   "reaction_energy": -1.2,
   "error": 0.03
  },
  {
   "product": "CN/C=C(/N)C=C=N",
   "barrier": 2.92,
   "reaction_energy": 0.0,
   "error": 0.02,
   "type": "[1,3] hydrogen shift"
  }
 ]
}

{
 "reactant": "COC(=N)C(C)(C)N",
 "reactions_ev": [
  {
   "product": "COC1(N)NC1(C)C",
   "barrier": 2.68,
   "reaction_energy": 1.0,
   "error": 0.02
  },
  {
   "product": "CC(C)(N)C#N.CO",
   "barrier": 2.79,
   "reaction_energy": 0.59,
   "error": 0.02,
   "type": "loss of methanol"
  },
  {
   "product": "CNC(C)(C)C(=N)O",
   "barrier": 3.02,
   "reaction_energy": -0.17,
   "error": 0.03
  },
  {
   "product": "C=C(C)C(=N)OC.N",
   "barrier": 3.11,
   "reaction_energy": 0.76,
   "error": 0.02,
   "type": "loss of ammonia"
  },
  {
   "product": "CC1(C)NC1=N.CO",
   "barrier": 3.53,
   "reaction_energy": 2.06,
   "error": 0.02,
   "type": "loss of methanol"
  }
 ]
}

{
 "reactant": "CN(N)C=S.O[C@@H](P)[C@H]1CN1",
 "reactions_ev": [
  {
   "product": "CN(N)CSP[C@H](O)[C@H]1CN1",
   "barrier": 2.17,
   "reaction_energy": -0.8,
   "error": 0.03,
   "type": "addition"
  }
 ]
}